Computed reactions, easiest found (electronic energies, gas phase; products apart; closed-shell steps only; ±2 kJ/mol)

From ClC1=CCCCN1
  C1=CCCCN=1.Cl   activation energy 252 kJ/mol; reaction energy 222 kJ/mol  (loss of hydrogen chloride)
  C=CCCC(=N)Cl   activation energy 322 kJ/mol; reaction energy 37 kJ/mol
  C=N/C(Cl)=C\CC   activation energy 442 kJ/mol; reaction energy 69 kJ/mol